Computed reactions and their energies (gas phase, no zero-point energy; reactants and products apart; closed-shell steps only)

reaction, reaction energy (kcal/mol)
CC(C=N)C=O>>C#N.C/C=C\O,16.0 ± 0.4
CC(C=N)C=O>>C/C(C=N)=C/O,-5.4 ± 0.4
CC(C=N)C=O>>C[C@H]1C=N[C@H]1O,15.5 ± 0.4
CC(C=N)C=O>>C/C(C=O)=C/N,-10.5 ± 0.4
CC(C=N)C=O>>C=O.CC=C=N,35.7 ± 0.4
CC(C=N)C=O>>C#N.CCC=O,7.5 ± 0.4
CC(N)C12[CH-][S+]1O2.FCC1CCO1>>C[C@H](N[C@H](CF)CCO)[C@@]12[CH-][S+]1O2,-26.4 ± 0.9
CC(N)C12[CH-][S+]1O2.FCC1CCO1>>C[C@H](N)/C(=C/[O+]1CC[C@H]1CF)O[S-],31.1 ± 0.9
C#CC1CCC=C1C>>C=C1[C@H]2CC=C[C@@]12C,5.1 ± 0.3
C#CC1CCC=C1C>>C=C=CCCC=C=C,31.3 ± 0.3
C[Si]1(C)CC1>>C=C[SiH](C)C,-8.1 ± 0.4
C[Si]1(C)CC1>>CC=[Si](C)C,11.1 ± 0.3
C[Si]1(C)CC1>>C=[Si](C)CC,11.8 ± 0.3
C[Si]1(C)CC1>>C.C=[Si]1CC1,59.8 ± 0.3
C#C/C=C1/CSPNN1C>>C#CC/C(CSP=N)=N\C,-17.7 ± 0.7
NCC1=CC(=S)CC1>>[NH2+]=CC1C=C([S-])CC1,37.7 ± 0.6
NCC1=CC(=S)CC1>>NCC1=CC(S)=CC1,8.0 ± 0.6
NCC1=CC(=S)CC1>>N/C=C1/C=C(S)CC1,2.1 ± 0.6
NCC1=CC(=S)CC1>>S=C1CCC2(CN2)C1,19.6 ± 0.6
NCC1=CC(=S)CC1>>NC[C@]12CC(=S)[C@H]1C2,33.8 ± 0.6
C=C(CN=C=O)NCC>>CC/[NH+]=C1\CN=C([O-])C1,27.6 ± 0.6
C=C(CN=C=O)NCC>>C=C1CN=C(O)N1CC,-4.1 ± 0.6
C=C(CN=C=O)NCC>>C=C1CNC(=O)N1CC,-21.6 ± 0.6
C=C(CN=C=O)NCC>>CC/N=C(/C)CN=C=O,-0.3 ± 0.6
C=C(CN=C=O)NCC>>C=C(/C=N\[C-]=O)[NH2+]CC,54.9 ± 0.6
C=C(CN=C=O)NCC>>CC/N=C1/CNC(=O)C1,-14.1 ± 0.6
C=C(C)[C@H](C)[C@@](C)(N)Cl>>C=C(C)C(C)C(C)=N.Cl,15.8 ± 0.6
C=C(C)[C@H](C)[C@@](C)(N)Cl>>C=C(C)C(C)C(=C)N.Cl,18.8 ± 0.6
C=C(C)[C@H](C)[C@@](C)(N)Cl>>CC(=N)Cl.CC=C(C)C,17.1 ± 0.6
C=C(C)[C@H](C)[C@@](C)(N)Cl>>C[C@H]1C(C)(C)N[C@@]1(C)Cl,3.5 ± 0.6
CC(C)/C(=C/F)OC=N>>C#N.CC(C)C(=O)CF,-3.9 ± 0.6
CC(C)/C(=C/F)OC=N>>CC(C)=C=CF.NC=O,12.9 ± 0.6
CC(C)/C(=C/F)OC=N>>CC(C)C(=O)C(F)C=N,-13.5 ± 0.6
CC(C)/C(=C/F)OC=N>>CC(C)/C(O)=C/F.[C-]#[NH+],20.3 ± 0.6
CC1(C)NCCC=NC1(N)N>>CC1(C)NCCC=NC1=N.N,7.3 ± 0.8
CC1(C)NCCC=NC1(N)N>>CC(C)C(N)(N)/N=C\CC=N,10.9 ± 0.8
C=CCOC=S.CC1=C(N)C1>>C=CCO[C@H](S)[C@@]1(C)CC1=N,-25.3 ± 0.8
C=CCOC=S.CC1=C(N)C1>>C=CCOCSC1(C)C=C1N,-9.9 ± 0.8
C=CCOC=S.CC1=C(N)C1>>CC1=CC1(N)CCCOC=S,-25.2 ± 0.8
CC(C)(C#CO)C=S>>CC(C)(C=S)C=C=O,-30.9 ± 0.6
CC(C)(C#CO)C=S>>CC1=C=C(O)SC1C,-8.6 ± 0.6
CC(C)(C#CO)C=S>>C=C(C)C#CO.C=S,26.0 ± 0.6